Isomers, calculated energies in kJ/mol (electronic energies, gas phase; best shapes found; machine-learned potential)

C/C(O)=C/C=C=C=O < CC(=O)CC=C=C=O < CC1=CC(C=C=O)O1 < CC(=O)/C=C/C#CO < CC(=O)/C=C\C#CO < CC1=CC(C#CO)O1
0, 27 ± 2, 65 ± 1, 77 ± 1, 82 ± 1, 203 ± 1

---

C1=CC2C=CNC2=C1 < C#CCc1ccc[nH]1 < C#CCC1=NCC=C1 < C#CCC1C=CC=N1 < C#CC1C=CC(=C)N1
0, 10 ± 2, 63 ± 2, 72 ± 2, 98 ± 2

---

C=C(C)c1ccc(B(O)O)[nH]1 < C=CCc1ccc(B(O)O)[nH]1 < OB(O)c1ccc(C2CC2)[nH]1 < OB(O)C1=NC(C2CC2)C=C1 < [O-]B(O)C1=[NH+]C(C2CC2)=CC1 < N=C(C=C=CB(O)O)C1CC1
0, 23 ± 3, 47 ± 3, 129 ± 3, 217 ± 3, 224 ± 3

---

CC1(C)NOC(Cl)O1 < C[C@@]1(Cl)C[C@@H](ON)O1 < C=C(C)OC(Cl)ON
0, 77 ± 2, 104 ± 2